Calculated barriers (electronic energies, gas phase; relative to separate molecules; ±3 kJ/mol)

From C=C/N=C\SC.CC(O)CF
  CS/C=N\CCOC(C)CF   barrier 230 kJ/mol  (addition)
  CS/C=N\CCCC(O)CF   barrier 381 kJ/mol  (addition)

* * *

From C/C=C(/Cl)C(O)(F)CC
  C/C=C(/Cl)C(=O)CC.F   barrier 169 kJ/mol  (loss of hydrogen fluoride)
  C/C=C(O)/C(Cl)=C\C.F   barrier 222 kJ/mol  (loss of hydrogen fluoride)
  CC/C(O)=C(/Cl)C(C)F   barrier 238 kJ/mol  ([1,3] shift of a group)
  C=C.CC/C(Cl)=C(\O)F   barrier 269 kJ/mol  (loss of ethylene)
  CCC(=O)C(F)(Cl)CC   barrier 278 kJ/mol
  C=C/C(Cl)=C(\F)CC.O   barrier 299 kJ/mol  (loss of water)
  CC#CC(O)(F)CC.Cl   barrier 303 kJ/mol  (loss of hydrogen chloride)
  C=C/C(Cl)=C(/F)CC.O   barrier 304 kJ/mol  (loss of water)

* * *

From CCCC#CC(=O)Cl
  CCCC(Cl)=C=C=O   barrier 176 kJ/mol  ([1,3] shift of a group)
  CCC=C=C=C=O.Cl   barrier 200 kJ/mol  (loss of hydrogen chloride)
  C=C.C=C=CC(=O)Cl   barrier 241 kJ/mol  (loss of ethylene)
  CCC=C=C=C(O)Cl   barrier 280 kJ/mol  ([1,5] hydrogen shift)
  CC/C=C\C(Cl)=C=O   barrier 286 kJ/mol
  CCCC(=O)C#CCl   barrier 346 kJ/mol  ([1,3] shift of a group)

* * *

From C1OP[C@H]2O[C@@H]12.O=C1[SiH2]CS1
  O=C1[SiH2]CS[PH]12OCC1OC12   barrier 53 kJ/mol
  O=CSC[SiH2]P1OC[C@@H]2O[C@@H]21   barrier 195 kJ/mol